Computed reactant, transition state and product (gas phase, electronic energies; from a machine-learned potential, ±0.5 kcal/mol)

CSC1(CO)CN=N1 → C=N/N=C(\CO)SC (ring opening)

16
reactant, positions in Å
C -0.80 0.56 1.95
S 0.77 -0.26 1.61
C 0.77 -0.21 -0.19
C -0.06 -1.28 -0.87
O -1.43 -1.00 -0.61
C 0.77 1.17 -0.87
N 2.16 0.83 -1.27
N 2.18 -0.29 -0.69
H -1.64 -0.06 1.68
H -0.81 0.75 3.02
H -0.86 1.51 1.43
H 0.14 -1.25 -1.94
H 0.23 -2.25 -0.48
H -1.96 -1.69 -1.00
H 0.10 1.32 -1.71
H 0.75 2.03 -0.20

16
transition state, 31 kcal/mol above the reactant
C -0.86 -0.55 2.16
S 0.81 -0.01 1.73
C 0.86 -0.04 -0.02
C -0.26 -0.70 -0.79
O -1.41 0.14 -0.79
C 1.13 1.49 -1.33
N 2.12 0.58 -1.59
N 2.15 -0.18 -0.54
H -1.05 -1.57 1.84
H -0.88 -0.52 3.25
H -1.60 0.13 1.76
H 0.10 -0.88 -1.80
H -0.49 -1.66 -0.32
H -2.16 -0.39 -1.09
H 0.61 1.96 -2.16
H 1.25 2.09 -0.44

16
product, -11 kcal/mol relative to the reactant
C -0.65 -1.31 2.36
S 0.53 0.00 1.96
C 0.38 0.16 0.22
C -0.73 -0.54 -0.52
O -1.98 -0.02 -0.07
C 2.03 1.89 -2.14
N 1.12 1.12 -1.69
N 1.27 0.93 -0.30
H -0.33 -2.27 1.95
H -0.63 -1.37 3.44
H -1.64 -1.06 2.02
H -0.58 -0.38 -1.58
H -0.67 -1.61 -0.31
H -2.60 -0.08 -0.80
H 2.01 2.12 -3.20
H 2.79 2.31 -1.49

Changing bonds at start, saddle and product (Å; atoms numbered as listed): C3-C6 1.54, 2.04, 3.36


CCCNCC → C=C.CCCN (loss of ethylene)

19
reactant, positions in Å
C -1.02 1.74 1.42
C 0.33 1.07 1.62
C 0.78 0.28 0.40
N -0.11 -0.84 0.13
C 0.30 -1.64 -1.02
C -0.09 -0.98 -2.33
H -1.79 1.00 1.18
H -0.98 2.45 0.60
H -1.33 2.28 2.32
H 1.09 1.81 1.85
H 0.29 0.39 2.47
H 0.78 0.94 -0.47
H 1.82 -0.05 0.53
H -0.13 -1.43 0.95
H 1.38 -1.84 -1.01
H -0.21 -2.60 -0.94
H 0.18 -1.62 -3.17
H 0.43 -0.03 -2.46
H -1.16 -0.79 -2.35

19
transition state, 69 kcal/mol above the reactant
C -1.13 1.73 1.08
C 0.14 1.08 1.59
C 0.86 0.26 0.53
N 0.05 -0.86 0.04
C 0.65 -1.62 -1.17
C -0.15 -1.01 -2.28
H -1.87 0.99 0.78
H -0.93 2.36 0.21
H -1.58 2.35 1.86
H 0.84 1.84 1.94
H -0.07 0.44 2.45
H 1.07 0.87 -0.35
H 1.81 -0.13 0.91
H -0.27 -1.46 0.81
H 1.72 -1.44 -1.16
H 0.46 -2.67 -0.99
H -0.73 -1.73 -2.85
H 0.42 -0.36 -2.95
H -0.72 -0.51 -0.74

19
product, 19 kcal/mol relative to the reactant
C -1.23 1.96 1.76
C 0.06 1.26 2.12
C 0.58 0.35 1.01
N -0.26 -0.79 0.67
C 0.75 -1.74 -2.58
C 0.81 -1.87 -3.90
H -2.04 1.25 1.58
H -1.11 2.56 0.86
H -1.56 2.63 2.56
H 0.83 2.00 2.36
H -0.08 0.66 3.03
H 0.73 0.93 0.10
H 1.56 -0.04 1.30
H -0.46 -1.34 1.50
H 1.38 -1.04 -2.05
H 0.06 -2.31 -1.98
H 0.18 -2.56 -4.43
H 1.50 -1.29 -4.49
H -1.15 -0.48 0.31

Changing bonds at start, saddle and product (Å; atoms numbered as listed): N4-C5 1.46, 1.55, 3.53; C6-H19 1.09, 1.72, 4.85; N4-H19 2.70, 1.15, 1.01